Calculated reactions, lowest barriers found (electronic energies, gas phase; reactants and products apart; closed-shell steps only; machine-learned potential, ±0.8 kcal/mol)

Reactant: CCN(N)CC.FCC(Cl)Br
Product: CCN(N)C(C)Cl.FCCBr
Reaction energy: -12.6 kcal/mol
Barrier: 72.1 kcal/mol